Isomers, calculated energies in eV (gas phase, no zero-point energy; best shapes found; ±0.02 eV)

isomer,energy
COCN(C)C(=O)O,0.00
COC/N=C(\O)OC,0.92
C/N=C(\O)OCOC,0.99